Calculated reactions, lowest barriers found (electronic energies, gas phase; ±3 kJ/mol)

**C=CC1=C(Cl)N(C)OC=C1S**

| product | barrier (kJ/mol) | reaction energy (kJ/mol) | kind |
|---|---|---|---|
| C=CC(/C(Cl)=N/C)=C(\S)C=O | 31 | -191 | ring opening |
| C=CC1=C(S)C(C)ON=C1Cl | 210 | -79 | [1,5] shift of a group |